[1,3] hydrogen shift: 15 computed examples (electronic energies, gas phase; closed-shell steps only; ±0.6 kcal/mol)

(reaction energy; kcal/mol)
- CCC1=C(S)SCC1 → CCC1=C([S-])[SH+]CC1: 36
- C=CNC(=C)/C=N\N → C=C(/C=N\N)/N=C/C: -4
- C=C(OC)PC(C)(C)C → CO/C(C)=P\C(C)(C)C: 1
- C=CNC(=C)/C=N\N → C=C/N=C(C)\C=N/N: -2
- C=C(NO)N(C=O)CC → CCN(C=O)/C(C)=N\O: -13
- CC(=N)C(C)OC(C)C → C=C(N)C(C)OC(C)C: 5
- C/C=C1\C=NC=CP1 → C/C=C1\C=NCC=P1: -1
- [BH3-][O+]1CC1CC(C)=O → [BH3-][O+]1CC1CC(=C)O: 10
- CCC(O)=C=NCN → CCC(=O)/C=N/CN: -25
- C/C=C(/N)C1CCP1 → CCC(=N)C1CCP1: -5
- CC(=N)C1OC1=O → C/C(N)=C1\OC1=O: 12
- C=C(NO)N(C=O)CC → C=C([N-]O)[NH+](C=O)CC: 50
- CBCNC(C)=O → CBC/N=C(\C)O: 14
- NC1[SiH2]CCC1=O → NC1[SiH2]CC=C1O: 7
- CP/C(N)=C(\Cl)C(F)(F)F → C/P=C(\N)C(Cl)C(F)(F)F: -7